Computed reactions, easiest found (gas phase, electronic energies; products apart)

reaction, barrier, reaction energy (eV)
COCC1COC1=O -> C=CCOC.O=C=O | 1.84 ± 0.01 | -0.51 ± 0.01
COCC1COC1=O -> C=O.COCC=C=O | 2.61 ± 0.01 | 1.57 ± 0.01
COCC1COC1=O -> O=C1COCC1CO | 3.29 ± 0.02 | -0.28 ± 0.01
COCC1COC1=O -> COCC(=C=O)CO | 3.57 ± 0.01 | 0.68 ± 0.01
COCC1COC1=O -> COCC1=C(O)OC1 | 3.96 ± 0.01 | 1.45 ± 0.01
O=C1OCC1OC(F)(F)F -> C=COC(F)(F)F.O=C=O | 1.94 ± 0.03 | -0.82 ± 0.03
O=C1OCC1OC(F)(F)F -> C=O.O=C=COC(F)(F)F | 2.50 ± 0.03 | 2.01 ± 0.03
O=C1OCC1OC(F)(F)F -> O=CCOC(F)(F)F.[C-]#[O+] | 3.24 ± 0.03 | 0.17 ± 0.03
O=C1OCC1OC(F)(F)F -> O=C=C(CO)OC(F)(F)F | 3.48 ± 0.03 | 0.97 ± 0.03
O=C1OCC1OC(F)(F)F -> OC1=C(OC(F)(F)F)CO1 | 4.12 ± 0.03 | 1.45 ± 0.03